Computed reactions, easiest found (electronic energies, gas phase; relative to separate molecules; ±1.1 kcal/mol)

product, barrier, reaction energy (kcal/mol)

**C=C/C=C/OC.O/C=C/c1ccncc1**
CO[C@H]1C=CC[C@H](O)[C@H]1c1ccncc1	24.1	-36.0